Calculated reactions, lowest barriers found (gas phase, no zero-point energy; relative to separate molecules; products apart, ions in contact; from a machine-learned potential, ±0.5 kcal/mol)

reaction, barrier, reaction energy (kcal/mol)
C/N=C(\Cl)ON.FC/C(Cl)=C\Cl>>CNC(=O)Cl.FC[C@@]1(Cl)N[C@H]1Cl  26  -50
C/N=C(\Cl)ON.FC/C(Cl)=C\Cl>>C=N[C@@](Cl)(ON)[C@](Cl)(CF)CCl  41  -17
C/N=C(\Cl)ON.FC/C(Cl)=C\Cl>>C=N[C@@](Cl)(ON)[C@H](Cl)[C@H](Cl)CF  42  -14
C/N=C(\Cl)ON.FC/C(Cl)=C\Cl>>C=N[C@@](Cl)(ON)[C@@](Cl)(CF)CCl  46  -15
CC(O)OCCl>>CC=O.OCCl  49  14
CC(O)OCCl>>C=COCCl.O  83  23
CC(O)OCCl>>CC(=O)OCCl.[H][H]  90  12
CC(O)OCCl>>C.O=COCCl  91  4
O=C=NCOCO>>C=NC(=O)OCO  49  0
O=C=NCOCO>>C=NC(=O)O.C=O  49  17
O=C=NCOCO>>C=O.O=C=NCO  51  17
O=C=NCOCO>>C=NC=O.O=CO  52  12
O=C=NCOCO>>O=C1NCOCO1  60  -10
O=C=NCOCO>>CO.O=C=NC=O  76  7
CO/C(=C(\C)F)C(C)OC>>C/C=C(\OC)C(C)F.C=O  52  9
CO/C(=C(\C)F)C(C)OC>>C/C=C(/OC)C(C)F.C=O  53  8
CO/C(=C(\C)F)C(C)OC>>COC(C)C(=O)C(C)(C)F  73  -27
CO/C(=C(\C)F)C(C)OC>>CO.COC(C)=C=C(C)F  87  23
CC(Br)N(C)CN>>Br.C=CN(C)CN  26  23
CC(Br)N(C)CN>>C=N.CNC(C)Br  62  20
CC(Br)N(C)CN>>C=C[NH+](C)CN.[Br-]  72  25
CC(Br)N(C)CN>>C/C=N\CN.CBr  77  21
CCCON(N)N(O)F>>CCCONN.O=NF  32  -16
CCCON(N)N(O)F>>CCCO.N=NN(O)F  41  -13